Calculated start, saddle point and product (gas phase, no zero-point energy; from a machine-learned potential, ±0.5 kcal/mol)

C=CC(N)C(=C)O → C/C=C\N.C=C=O (loss of ketene)

Start (Å)
C 0.640 0.711 -2.092
C 0.022 -0.198 -1.342
C 0.314 -0.484 0.107
N 1.493 0.253 0.556
C -0.858 -0.036 0.954
C -1.797 -0.862 1.416
O -0.906 1.301 1.173
H 1.429 1.337 -1.700
H 0.355 0.859 -3.123
H -0.784 -0.788 -1.760
H 0.408 -1.568 0.225
H 1.776 -0.072 1.472
H 2.268 0.101 -0.075
H -1.726 -1.918 1.211
H -2.637 -0.490 1.983
H -0.032 1.641 0.931

Saddle point (Å), 47.1 kcal/mol above the start
C 0.236 1.188 -1.581
C 0.026 -0.181 -1.279
C 0.452 -0.672 -0.016
N 1.684 -0.118 0.492
C -0.805 0.078 0.859
C -1.575 -0.840 1.494
O -0.801 1.327 0.857
H 1.240 1.555 -1.391
H -0.226 1.566 -2.483
H -0.737 -0.753 -1.794
H 0.282 -1.734 0.133
H 1.708 -0.181 1.500
H 2.474 -0.635 0.128
H -1.385 -1.895 1.387
H -2.299 -0.505 2.222
H -0.309 1.589 -0.589

Product (Å), +10.4 kcal/mol from the start
C 0.385 0.843 -1.790
C 0.150 -0.558 -1.314
C 0.733 -1.106 -0.241
N 1.561 -0.447 0.669
C -1.281 0.880 1.568
C -1.964 -0.191 1.899
O -0.692 1.838 1.283
H 1.394 1.185 -1.554
H 0.268 0.906 -2.870
H -0.541 -1.177 -1.869
H 0.523 -2.134 0.024
H 2.289 -1.018 1.063
H 1.911 0.445 0.361
H -1.741 -1.116 1.396
H -2.721 -0.116 2.658
H -0.310 1.555 -1.342

Bond lengths, start to saddle to product (Å; atoms in order): C3–C5 1.51, 1.71, 3.36; O7–H16 0.97, 1.55, 2.67; C1–H16 3.23, 1.20, 1.09


CC[C@H](C)[C@H](O)C(=O)OC → CCC(C)C=O.CO.[C-]#[O+]

Start (Å)
C 1.440 1.753 1.569
C 0.586 0.623 1.008
C -0.266 1.040 -0.190
C -1.246 2.156 0.152
C -1.048 -0.154 -0.761
O -2.006 -0.646 0.152
C -0.076 -1.215 -1.238
O 0.688 -1.064 -2.154
O -0.137 -2.334 -0.498
C 0.784 -3.361 -0.889
H 2.053 2.203 0.788
H 0.828 2.539 2.011
H 2.108 1.382 2.346
H 1.247 -0.195 0.711
H -0.069 0.233 1.790
H 0.400 1.377 -0.989
H -1.862 2.405 -0.711
H -0.724 3.060 0.460
H -1.906 1.844 0.960
H -1.583 0.186 -1.650
H -1.662 -1.458 0.531
H 0.557 -3.698 -1.896
H 0.649 -4.162 -0.173
H 1.802 -2.981 -0.860

Saddle point (Å), 57.3 kcal/mol above the start
C 1.374 2.006 1.595
C 0.639 0.816 0.993
C -0.217 1.178 -0.217
C -1.349 2.141 0.132
C -0.868 -0.071 -0.823
O -1.530 -0.867 -0.059
C 0.501 -0.962 -1.453
O 1.239 -1.210 -2.286
O 0.394 -2.344 -0.078
C 0.188 -3.629 -0.653
H 1.989 2.508 0.847
H 0.683 2.740 2.007
H 2.029 1.684 2.403
H 1.371 0.058 0.700
H -0.002 0.347 1.740
H 0.416 1.636 -0.986
H -1.972 2.343 -0.739
H -0.957 3.091 0.491
H -1.980 1.706 0.906
H -1.310 0.163 -1.811
H -0.512 -1.905 0.154
H -0.417 -3.572 -1.560
H -0.312 -4.275 0.065
H 1.161 -4.047 -0.897

Product (Å), +22.7 kcal/mol from the start
C 1.135 1.901 1.456
C 0.222 0.805 0.924
C -0.675 1.276 -0.210
C -1.637 2.398 0.188
C -1.484 0.159 -0.808
O -1.453 -1.002 -0.464
C 1.620 -0.749 -2.177
O 2.190 -1.618 -2.615
O 0.874 -2.499 0.298
C 0.771 -3.778 -0.292
H 1.738 2.329 0.653
H 0.575 2.712 1.921
H 1.816 1.500 2.204
H 0.829 -0.030 0.575
H -0.403 0.415 1.731
H -0.052 1.642 -1.036
H -2.323 2.638 -0.625
H -1.094 3.305 0.441
H -2.228 2.101 1.055
H -2.165 0.464 -1.623
H 0.019 -2.062 0.219
H 0.385 -3.726 -1.313
H 0.129 -4.444 0.289
H 1.770 -4.203 -0.325

Changing bonds at start, saddle and product (Å; atoms numbered as listed): C5–C7 1.52, 1.75, 3.51; O6–H21 0.96, 1.47, 1.94; C7–O9 1.34, 1.95, 3.12; O9–H21 2.04, 1.03, 0.96


CN1NCC(S)/C1=C\N → CN1NC[C@H](S)[C@H]1C=N

Start (Å)
C 1.505 -1.766 0.189
N 0.460 -0.934 0.780
N 1.079 0.074 1.601
C 1.209 1.258 0.746
C -0.028 1.237 -0.156
S -1.425 2.244 0.483
C -0.340 -0.233 -0.190
C -1.248 -0.826 -0.973
N -1.979 -0.162 -1.963
H 1.037 -2.495 -0.469
H 2.228 -1.183 -0.395
H 2.027 -2.284 0.987
H 0.411 0.279 2.336
H 1.295 2.159 1.346
H 2.106 1.149 0.134
H 0.170 1.641 -1.149
H -1.970 1.279 1.232
H -1.405 -1.894 -0.905
H -2.851 -0.615 -2.180
H -2.139 0.813 -1.749

Saddle point (Å), 40.2 kcal/mol above the start
C 1.397 -1.680 0.124
N 0.399 -0.920 0.874
N 1.079 0.084 1.655
C 1.245 1.259 0.775
C 0.051 1.253 -0.186
S -1.420 2.215 0.353
C -0.483 -0.159 0.025
C -1.344 -0.782 -0.889
N -2.046 -0.049 -1.744
H 0.890 -2.446 -0.461
H 1.989 -1.056 -0.555
H 2.062 -2.159 0.835
H 0.427 0.331 2.390
H 1.291 2.164 1.374
H 2.178 1.152 0.221
H 0.342 1.477 -1.213
H -1.443 0.374 0.685
H -1.570 -1.838 -0.813
H -2.857 -0.445 -2.185
H -2.041 0.961 -1.562

Product (Å), +1.6 kcal/mol from the start
C 1.253 -1.592 -0.210
N 0.419 -1.001 0.832
N 1.223 -0.065 1.567
C 1.157 1.238 0.860
C -0.027 1.142 -0.120
S -1.103 2.589 0.014
C -0.678 -0.175 0.300
C -1.485 -0.869 -0.751
N -1.775 -0.291 -1.846
H 0.662 -2.303 -0.785
H 1.679 -0.857 -0.901
H 2.065 -2.123 0.277
H 0.767 0.029 2.465
H 1.028 2.039 1.588
H 2.087 1.419 0.324
H 0.316 1.075 -1.149
H -1.348 0.026 1.144
H -1.821 -1.877 -0.496
H -2.351 -0.896 -2.428
H -1.922 2.231 -0.982

Changing bonds at start, saddle and product (Å; atoms numbered as listed): S6–H17 1.34, 1.87, 2.81; N9–H20 1.01, 1.03, 2.67; S6–H20 2.75, 2.37, 1.34; C7–H17 2.64, 1.28, 1.10